Easiest reactions found, calculated (gas phase, electronic energies; products apart; closed-shell steps only)

reaction, barrier, reaction energy (kcal/mol)
COC(=S)C(C)(C=N)C(C)=S -> C=C(S)C(C)(C=N)C(=S)OC | 31.6 ± 0.8 | 5.5 ± 0.8
COC(=S)C(C)(C=N)C(C)=S -> C=C1S[C@@](S)(OC)[C@@]1(C)C=N | 44.7 ± 0.9 | 12.5 ± 0.8
CON(C=N)[Si]1(C=N)CC1 -> CO[Si]1(C=N)CCN1C=N | 32.9 ± 2.1 | -85.5 ± 0.7
CON(C=N)[Si]1(C=N)CC1 -> C=O.N=C[Si]1(/N=C/N)CC1 | 43.8 ± 0.7 | -29.3 ± 0.7
CON(C=N)[Si]1(C=N)CC1 -> C=O.N=C[Si]1(/N=C\N)CC1 | 44.7 ± 0.7 | -31.7 ± 0.7
CON(C=N)[Si]1(C=N)CC1 -> CON1C=NC(N)[Si]12CC2 | 70.3 ± 0.7 | -7.2 ± 0.7
C=CC(=O)SCCC -> C=CC.C=CC(O)=S | 55.0 ± 0.6 | 27.4 ± 0.6
C=CC(=O)SCCC -> CC=C=O.CCC=S | 55.7 ± 0.6 | 34.2 ± 0.6
C=CC(=O)SCCC -> C=C=C(O)SCCC | 73.3 ± 0.6 | 35.6 ± 0.6
C=CC(=O)SCCC -> O=C1CCCCCS1 | 94.3 ± 0.6 | -13.6 ± 0.6
NC1=C([C]O)C1 -> C=C([C]N)[C]O | 37.3 ± 0.4 | 5.0 ± 0.4